Calculated reaction path (gas phase, electronic energies; ±0.6 kcal/mol)

CSN(C)C(C)NN → C=S.CNC(C)NN

Start (Å)
C 1.237 -1.813 2.100
S 1.235 -1.714 0.308
N -0.080 -0.641 0.060
C -1.112 -1.276 -0.764
C 0.349 0.697 -0.431
C 1.213 1.365 0.621
N -0.766 1.573 -0.708
N -1.325 1.432 -2.008
H 2.027 -2.516 2.365
H 0.282 -2.185 2.464
H 1.456 -0.844 2.542
H -1.308 -2.266 -0.363
H -2.036 -0.702 -0.698
H -0.825 -1.369 -1.816
H 0.890 0.603 -1.377
H 0.627 1.530 1.526
H 2.080 0.757 0.869
H 1.550 2.328 0.245
H -1.458 1.518 0.030
H -1.620 2.351 -2.307
H -2.134 0.825 -2.017

Saddle point (Å), 51 kcal/mol above the start
C 1.392 -1.858 1.799
S 1.686 -1.652 0.088
N 0.129 -0.660 0.035
C -0.954 -1.368 -0.655
C 0.324 0.783 -0.346
C 1.110 1.463 0.759
N -0.886 1.523 -0.572
N -1.495 1.302 -1.835
H 1.180 -2.884 2.086
H 0.223 -0.955 1.212
H 2.132 -1.377 2.432
H -0.967 -2.388 -0.279
H -1.909 -0.896 -0.427
H -0.793 -1.375 -1.731
H 0.870 0.790 -1.287
H 0.505 1.530 1.664
H 2.013 0.907 0.992
H 1.371 2.469 0.440
H -1.528 1.467 0.209
H -1.860 2.187 -2.155
H -2.262 0.645 -1.783

Product (Å), +15 kcal/mol from the start
C 2.528 -2.675 2.018
S 2.236 -2.165 0.521
N -0.204 -0.448 0.067
C -1.033 -1.273 -0.792
C 0.056 0.917 -0.361
C 0.938 1.572 0.685
N -1.087 1.797 -0.599
N -1.766 1.514 -1.821
H 2.081 -3.584 2.411
H -0.541 -0.458 1.021
H 3.163 -2.118 2.700
H -0.961 -2.310 -0.465
H -2.093 -0.998 -0.805
H -0.660 -1.212 -1.812
H 0.571 0.860 -1.321
H 0.392 1.671 1.627
H 1.821 0.964 0.866
H 1.233 2.568 0.363
H -1.717 1.765 0.196
H -2.135 2.387 -2.170
H -2.543 0.878 -1.687

Changing bonds at start, saddle and product (Å; atoms numbered as listed): C1-H10 1.09, 1.59, 3.91; S2-N3 1.72, 1.85, 3.02; N3-H10 2.88, 1.22, 1.01